Addition, calculated barrier and reaction energy (electronic energies, gas phase; relative to separate molecules; closed-shell steps only; from a machine-learned potential)

barrier, reaction energy in kcal/mol
- C=[N+](C)[O-].NCCCBr → CN(O)CNCCCBr: 24 ± 1, -16 ± 1
- C=C/C=C/OC.CC(Br)C(N)=O → CO/C=C/CCNC(=O)C(C)Br: 75 ± 1, -14 ± 1
- C=P.CCBr → CPCCBr: 71 ± 1, -28 ± 1
- C/C=C/C1C=C1.CO/C(F)=C/O → CC[C@@H](C1C=C1)[C@](F)(C=O)OC: 26 ± 1, -35 ± 1
- C=CO.O=CCCBr → O=CCC(O)CCBr: 14 ± 1, -25 ± 1
- CC(Br)C=O.c1ccoc1 → C/C(Br)=C\OC1C=COC1: 43 ± 1, 11 ± 1
- CC(Br)c1ccco1.P → C[C@@H](Br)[C@]1(P)CC=CO1: 55 ± 1, -5 ± 1
- C1=CCC=C1.FCCCBr → FCC[C@@H](Br)[C@H]1C=CCC1: 89 ± 1, -21 ± 1
- CC(Br)C=O.c1ccoc1 → C[C@@H](Br)C(=O)[C@@H]1C=CCO1: 46 ± 1, -9 ± 1
- CCO.O=C(O)CCCBr → CCOC(O)(O)CCCBr: 40 ± 1, 1 ± 1
- C=COC.CC(=O)OC(C)Br → COCCC(C)(Br)OC(C)=O: 94 ± 1, -18 ± 1
- C=P.COc1ccc(C(C)Br)cc1 → COC1=CC(CP)/C(=C(\C)Br)C=C1: 33 ± 1, 4 ± 1
- Cl.O=C(O)CCCBr → OC(O)(Cl)CCCBr: 28 ± 1, 8 ± 1
- CC(Br)CC(=O)O.NO → CC(Br)CC(O)(O)NO: 41 ± 1, -2 ± 1
- C=C1C2=C1C2=O.CP(Cl)NS → C=C1C2=C([O-])C12[SH+]NP(C)Cl: 10 ± 1, 3 ± 1
- CC([SiH3])C#N.CS/N=C/N=O → CSN/C=N\OC(C)([SiH3])C#N: 32 ± 2, -28 ± 2
- C=CO.CC(=O)CCCBr → CC(O)(CC=O)CCCBr: 21 ± 1, -18 ± 1
- C=CC(=C)OC.CC(Br)OC(F)(F)F → C/C=C(\CCC(Br)OC(F)(F)F)OC: 65 ± 2, -18 ± 1
- C#CC(C)Br.C=COC → COCCC=C=C(C)Br: 31 ± 1, -24 ± 1
- CC(Br)c1ccco1.c1ccoc1 → C[C@@H](Br)C1=CC[C@H](c2ccoc2)O1: 97 ± 1, -9 ± 1
- NC(=O)CCBr.[SiH4] → NC(CCBr)O[SiH3]: 35 ± 1, -25 ± 1
- C=[O+][O-].CC([SiH3])Br → CC([SiH3])(Br)COO: 22 ± 1, -53 ± 1
- B/C(F)=N/C.CC/C=N/CC → B[C@@](F)(N=C)[C@@H](CC)NCC: 25 ± 1, -9 ± 1
- C=C(C)C(C)Br.C=CC(=C)OC → C=C(C[C@@H](C)C(=C)OC)[C@H](C)Br: 38 ± 1, -21 ± 1
- CC(Br)C(N)=O.O=CO → CC(Br)C(=N)OC(O)O: 21 ± 1, 10 ± 1